Calculated reactions (gas phase, electronic energies; relative to separate molecules; from a machine-learned potential)

Start: CC(C)/C=C\C(=O)C#N
1. CC(C)C1C=C(C#N)O1; activation energy 50 ± 1 kcal/mol

Start: CCOC(=O)N=N
1. CCO[C]O.N#N; activation energy 30 ± 1 kcal/mol
2. C=C.N=NC(=O)O; activation energy 52 ± 1 kcal/mol
3. CC=O.NN=C=O; activation energy 55 ± 1 kcal/mol
4. CC.N#N.O=C=O; activation energy 66 ± 1 kcal/mol

Start: CO[C@](C)(Cl)[C@H](F)CS
1. C=C(OC)C(F)CS.Cl; activation energy 37 ± 1 kcal/mol
2. CO/C(C)=C(\F)CS.Cl; activation energy 44 ± 1 kcal/mol
3. CO[C@H](CCl)[C@H](F)CS; activation energy 71 ± 1 kcal/mol
4. C/C(Cl)=C(\F)CS.CO; activation energy 81 ± 1 kcal/mol
5. C=C(F)C(C)(Cl)OC.S; activation energy 82 ± 2 kcal/mol

Start: C#CC=S.C=C(Br)C(O)F
1. O[C@H](F)[C@]1(Br)C=C=CSC1; activation energy 21 ± 1 kcal/mol
2. O[C@H](F)[C@]1(Br)CC=C=CS1; activation energy 22 ± 1 kcal/mol
3. O[C@H](F)[C@@]1(Br)C=C=CSC1; activation energy 22 ± 1 kcal/mol
4. C[C@](Br)(C=C=C=S)[C@@H](O)F; activation energy 33 ± 1 kcal/mol
5. C=C(C=S)C/C(Br)=C(\O)F; activation energy 35 ± 1 kcal/mol
6. C=C(Br)C(F)OC=C=CS; activation energy 40 ± 1 kcal/mol